Computed activation energies (electronic energies, gas phase; closed-shell steps only; from a machine-learned potential, ±0.8 kcal/mol)

reactant: FC(F)(F)/C=C/c1ccc(Cl)cc1
product: F.FC(F)=C=Cc1ccc(Cl)cc1
barrier: 85.1 kcal/mol

reactant: NCCCc1ccc(Cl)cc1
product: ClC1=C[C@H]2NCCC[C@@H]2C=C1
barrier: 80.8 kcal/mol

reactant: NCCCc1ccc(Cl)cc1
product: C=N.CCc1ccc(Cl)cc1
barrier: 106.2 kcal/mol